C[Si](C)(C)/C=C/C=O with 10 partners: lowest calculated barriers found (electronic energies, gas phase; relative to separate molecules; closed-shell steps only; ±3 kJ/mol)

barrier and reaction energy in kJ/mol
dimethylborane → CB(C)C(C=O)C[Si](C)(C)C   8   -137
hydrogen chloride → C[Si](C)(C)C(Cl)/C=C\O   41   -39
1,3-butadiene → C[Si](C)(C)[C@H]1CC=CC[C@@H]1C=O   75   -162
methyl vinyl ether → CO[C@H]1C[C@@H]([Si](C)(C)C)C=CO1   78   -125
silane → C[Si](C)(C)C/C=C\O[SiH3]   108   -178
hydrogen sulfide → C[Si](C)(C)/C=C/C(O)S   137   -38
methanethiol → CSC(O)/C=C/[Si](C)(C)C   139   -52
hydroxylamine → C[Si](C)(C)C(CC=O)NO   176   -70
ethanol → CCOC(CC=O)[Si](C)(C)C   185   -40
hydrogen cyanide → C=NC(C=C=O)[Si](C)(C)C   200   3